Isomers by computed energy, kcal/mol (gas phase, electronic energies; best shapes found; machine-learned potential, ±0.6 kcal/mol)

C/C=C/C(=O)c1ccc(C)cc1  0.0
Cc1ccc(C(=O)C2CC2)cc1  6.3
O=C(C1=C[C@@H]2C[C@@H]2C=C1)C1CC1  43.1

CC/C(=C/B(C=O)NC)OC  0.0
CNB(C=O)[C@@H]1[C@H](C)[C@@H]1OC  12.1
CC/C(=C/B1C(O)N1C)OC  30.8
C/C=C(/OC)[C@@H]1B(NC)[C@@H]1O  31.6

CC/N=C(C)/C=C\N  0.0
CC/N=C(C)/C=C/N  6.1
CCNC(C)=C=CN  26.2

CC1NCO/C1=N\CCl  0.0
CC(/C=N/CCl)=N\CO  14.2
CC(=C=NCCl)NCO  33.6

C=C=C1NN=CO[Si]1(F)F  0.0
C=C1C([SiH](F)F)=NN1C=O  34.6
C=C=C(/N=N\C=O)[SiH](F)F  59.0

C/C(C#N)=C/C=N  0.0
CC1(C#N)C=CN1  21.3
CC12C=CN1C2=N  60.7

C/N=C/C=C/C(C)N  0.0
C/N=C/C=C\C(C)N  2.7
C/N=C\C=C/C(C)N  4.8
C[C@H]1N[C@@H]2C[C@H]1N2C  16.1
C[C@@H](N)[C@H]1C=CN1C  18.7
CC([NH3+])C1=C[CH-]N1C  83.4

COC(C=O)CS  0.0
CO[C@@H]1CS[C@H]1O  1.6
CO/C(=C/O)CS  7.0
COC1COSC1  10.6

C[C@@H](O)[C@]1(C)CS[C@]1(C)N  0.0
CC(=N)[C@@](C)(CS)[C@@H](C)O  0.7
C[C@H]1OC[C@H](N)[C@@]1(C)CS  0.9
C=C(N)[C@@](C)(CS)[C@@H](C)O  3.8

O=C1CNc2ccccc21  0.0
Oc1c[nH]c2ccccc12  3.4
OC1=C2C=CC=CC2N=C1  39.1